Reactions found by calculation (electronic energies, gas phase; products apart; machine-learned potential)

C=CCC1=C(C)[O:1][CH2:2]1 → C=CCC(C(C)=[O:1])=[CH2:2] (ring opening): broken O1-C2; barrier 120 ± 1 kJ/mol; reaction energy -114 ± 1 kJ/mol

C1OC([CH3:4])=[C:3]1C[CH:2]=[CH2:1] → C1OC(=[CH2:4])[C@:3]12C[C@H:2]2[CH3:1] (rearrangement): broken C4-H5; formed C1-H5, C2-C3; barrier 183 ± 1 kJ/mol; reaction energy 8 ± 1 kJ/mol

C[C:4]1=[C:3](C[CH:2]=[CH2:1])CO1 → C[C@@:4]12OC[C@@:3]13C[C@H:2]3[CH2:1]2 (rearrangement): formed C1-C4, C2-C3; barrier 298 ± 8 kJ/mol; reaction energy 83 ± 1 kJ/mol

C=CC[C:1]1=[C:2](C)[O:3][CH2:4]1 → C=CC[C:1]#[C:2]C.[O:3]=[CH2:4] (retro-[2+2] cycloaddition): broken C1-C4, C2-O3; barrier 317 ± 2 kJ/mol; reaction energy 86 ± 1 kJ/mol